Lowest calculated barriers found (gas phase, electronic energies; reactants and products apart; closed-shell steps only; machine-learned potential)

reaction, reaction energy, barrier (kcal/mol)
CS(=O)CC=C=CC(N)=O>>C[S+]1CC=C(/C=C(/N)[O-])O1  +25.4 ± 0.7  26.1 ± 0.7
CS(=O)CC=C=CC(N)=O>>C=C/C=C/C(N)=O.C=S=O  +2.9 ± 0.7  37.8 ± 0.7
CS(=O)CC=C=CC(N)=O>>C[S+](O)/C=C\[C-]=CC(N)=O  +24.0 ± 0.7  50.8 ± 0.7
CS(=O)CC=C=CC(N)=O>>[CH2-][S+](O)CC=C=CC(N)=O  +26.5 ± 0.7  52.9 ± 0.7
CC(=S)C=O.F[C@]12O[C@H]1CS2>>C[C@]1(C=O)SC[C@@H]2O[C@]2(F)S1  -41.4 ± 0.8  45.9 ± 2.2
C=C(C)C=C=CC>>C/C=C1/C=C(C)C1  -3.4 ± 0.3  38.2 ± 0.3
C=C(C)C=C=CC>>C/C=C1\C=C(C)C1  -3.3 ± 0.3  38.8 ± 0.3
C=C(C)C=C=CC>>CC#CC=C(C)C  -3.4 ± 0.3  49.0 ± 0.3
C=C(C)C=C=CC>>C=CC1=CC1(C)C  +20.2 ± 0.3  58.3 ± 0.4
C=C(C)C=C=CC>>C=C/C=C\C(=C)C  -9.9 ± 0.3  72.7 ± 0.3
C=C(C)C=C=CC>>C#CCC.C=C=C  +43.1 ± 0.3  74.8 ± 0.3
C=C1C/C(=C\CC)C1C>>C/C=C/[C@]12C[C@@]1(C)[C@@H]2C  +12.1 ± 0.4  49.2 ± 0.4
C=C1C/C(=C\CC)C1C>>CC[C@H]1C[C@@]23C[C@@]12[C@H]3C  +27.8 ± 0.4  82.0 ± 2.5
C=C1CC(F)C1.N=C(Cl)C1CN1>>C[C@@]1(N2C[C@H]2C(=N)Cl)C[C@@H](F)C1  -22.2 ± 0.8  56.9 ± 0.8
CN1CC2CN(C)C2=N1>>C=NCC1CN(C)C1=N  -25.1 ± 0.6  63.0 ± 0.7
CN1C[C@H](O)SC2=C[C@@H]21>>CN(CC=O)C1CC1=S  -6.1 ± 0.6  36.1 ± 0.6
CN1C[C@H](O)SC2=C[C@@H]21>>CN(CC=O)C1C=C1S  +6.5 ± 0.6  43.8 ± 0.8
CN1C[C@H](O)SC2=C[C@@H]21>>OC1CN2C[S+]1[C-]1CC12  +21.8 ± 0.6  44.0 ± 0.6
CN1C[C@H](O)SC2=C[C@@H]21>>CN(/C=C/O)C1CC1=S  +1.7 ± 0.6  49.7 ± 0.6
NC(=O)CC=C=CC=O>>NC(=O)C1C=C1/C=C\O  +17.6 ± 0.6  56.7 ± 0.6
NC(=O)CC=C=CC=O>>C=C/C=C\C=O.N=C=O  +5.2 ± 0.6  58.5 ± 0.6
NC(=O)CC=C=CC=O>>CC=C=CC=O.N=C=O  +15.8 ± 0.6  86.2 ± 0.6